Computed reactions and their energies (electronic energies, gas phase; products in contact; machine-learned potential, ±0.9 kcal/mol)

product, reaction energy (kcal/mol)

Reactions of OC[CH+]c1ccc(C(F)(F)F)cc1
[OH+]=CCc1ccc(C(F)(F)F)cc1	-9.6
[OH2+]/C=C/c1ccc(C(F)(F)F)cc1	12.0
OCC1=C2[CH+]C=C(C(F)(F)F)CC21	65.2
C1=[O+]C1.FC(F)(F)c1ccccc1	44.6
C/[O+]=C\c1ccc(C(F)(F)F)cc1	-6.8